Easiest reactions found, calculated (gas phase, electronic energies; reactants and products apart)

# O=c1nc2n([nH]1)CCC2
* Oc1nc2n(n1)CCC2, reaction energy -5.1 ± 0.6 kcal/mol, Ea = 49.5 ± 0.6 kcal/mol
* [O-]C1=N[NH+]2CCCC2=N1, reaction energy 37.3 ± 0.6 kcal/mol, Ea = 63.7 ± 0.6 kcal/mol
* C1CN=C(/N=C2\NO2)C1, reaction energy 64.5 ± 0.6 kcal/mol, Ea = 67.6 ± 0.7 kcal/mol
* [O-]c1n[n+]2c([nH]1)CCC2, reaction energy 3.9 ± 0.6 kcal/mol, Ea = 73.5 ± 0.6 kcal/mol


# C=CC=C.C=CS(C)=O
* CS(=O)C1CC=CCC1, reaction energy -45.7 ± 0.6 kcal/mol, Ea = 23.0 ± 0.6 kcal/mol
* C=CS(=O)CC/C=C\C, reaction energy -22.5 ± 0.6 kcal/mol, Ea = 54.3 ± 0.6 kcal/mol


# CC(F)=C=C1CC(Br)=CO1
* CC#Cc1cc(Br)co1.F, reaction energy -8.0 ± 0.7 kcal/mol, Ea = 48.3 ± 0.7 kcal/mol
* CC(F)=C=C=C/C(Br)=C\O, reaction energy 11.1 ± 0.7 kcal/mol, Ea = 88.5 ± 0.7 kcal/mol


# C=CC1CC1.O
* CC(O)C1CC1, reaction energy -15.0 ± 0.2 kcal/mol, Ea = 54.6 ± 0.2 kcal/mol
* OCCC1CC1, reaction energy -11.1 ± 0.2 kcal/mol, Ea = 60.4 ± 0.2 kcal/mol


# NC(=O)/C=C\CCO
* N/C(O)=C/C=C/CO, reaction energy 21.6 ± 0.6 kcal/mol, Ea = 40.4 ± 0.6 kcal/mol
* C=CCC(N)=O.C=O, reaction energy 23.1 ± 0.6 kcal/mol, Ea = 48.2 ± 0.6 kcal/mol
* N=C(O)/C=C\CCO, reaction energy 14.2 ± 0.6 kcal/mol, Ea = 50.8 ± 0.6 kcal/mol
* [NH3+]/C([O-])=C\C=C\CO, reaction energy 43.3 ± 0.6 kcal/mol, Ea = 55.9 ± 0.6 kcal/mol
* NC(=O)CC1CCO1, reaction energy 8.9 ± 0.6 kcal/mol, Ea = 67.3 ± 0.6 kcal/mol
* NC(O)=C=CCCO, reaction energy 41.4 ± 0.6 kcal/mol, Ea = 73.2 ± 0.6 kcal/mol


# C=C(C)OC(C)(CN)CF
* C=C(CN)CF.CC(C)=O, reaction energy 3.0 ± 0.7 kcal/mol, Ea = 41.7 ± 0.7 kcal/mol
* C/C(=C\F)CN.CC(C)=O, reaction energy 0.8 ± 0.7 kcal/mol, Ea = 44.6 ± 0.7 kcal/mol
* C/C(=C/F)CN.CC(C)=O, reaction energy 1.2 ± 0.7 kcal/mol, Ea = 47.1 ± 0.8 kcal/mol
* CC1(CF)CNC(C)(C)O1, reaction energy -22.9 ± 0.7 kcal/mol, Ea = 51.8 ± 0.7 kcal/mol
* C#CC.CC(O)(CN)CF, reaction energy 24.0 ± 0.7 kcal/mol, Ea = 80.6 ± 0.7 kcal/mol
* C=C=C.CC(O)(CN)CF, reaction energy 25.4 ± 0.7 kcal/mol, Ea = 81.4 ± 0.7 kcal/mol
* C[C@H]1CNC[C@@](C)(CF)O1, reaction energy -15.8 ± 0.7 kcal/mol, Ea = 105.4 ± 0.8 kcal/mol